Calculated reactions, lowest barriers found (gas phase, no zero-point energy; products apart; closed-shell steps only; from a machine-learned potential, ±0.6 kcal/mol)

{"reactant": "CP(C)CCCBr", "reactions_kcal_mol": [{"product": "Br.C=CCP(C)C", "barrier": 57, "reaction_energy": 20, "type": "loss of hydrogen bromide"}, {"product": "Br.CP(C)C1CC1", "barrier": 68, "reaction_energy": 26, "type": "loss of hydrogen bromide"}]}